[R]c1ccccc1: calculated barriers for 7 substituents R (electronic energies, gas phase; closed-shell steps only; lowest routes found)

R = methylthio: CSc1ccccc1 → CSC1=C=CC=CC1

| R | barrier (kcal/mol) | reaction energy (kcal/mol) |
|---|---|---|
| amino | 105.1 ± 0.5 | 71.7 ± 0.5 |
| methylthio | 106.7 ± 0.6 | 70.8 ± 0.6 |
| mercapto | 107.5 ± 0.5 | 73.0 ± 0.5 |
| tert-butyl | 107.6 ± 0.4 | 74.3 ± 0.4 |
| isopropyl | 108.3 ± 0.5 | 75.0 ± 0.4 |
| trifluoromethoxy | 108.5 ± 0.8 | 74.5 ± 0.8 |
| methyl | 108.7 ± 0.3 | 75.8 ± 0.3 |